Calculated reactions, lowest barriers found (gas phase, electronic energies; relative to separate molecules; closed-shell steps only)

O=C(Cl)CO.O=[O+][O-]

| product | barrier (kcal/mol) | reaction energy (kcal/mol) |
|---|---|---|
| O=C(Cl)C(O)OOO | 20 ± 2 | -47 ± 1 |
| OCC1(Cl)OOOO1 | 25 ± 1 | 16 ± 1 |
| O=C(CO)OOOCl | 32 ± 1 | -10 ± 1 |

O=C(Cl)CC1CCC1.O=[O+][O-]

| product | barrier (kcal/mol) | reaction energy (kcal/mol) |
|---|---|---|
| O=C(Cl)CC1(OOO)CCC1 | 23 ± 2 | -47 ± 1 |

O=C(Cl)CCc1ccccc1.O=[O+][O-]

| product | barrier (kcal/mol) | reaction energy (kcal/mol) |
|---|---|---|
| O=C(Cl)CCC1=CC=C[C@H]2OOO[C@@H]12 | 13 ± 1 | -23 ± 1 |
| O=C(CCc1ccccc1)OOOCl | 28 ± 1 | -11 ± 1 |
| O=C(Cl)CCc1ccccc1OOO | 33 ± 2 | -46 ± 1 |

CC(C)CC(=O)Cl.O=[O+][O-]

| product | barrier (kcal/mol) | reaction energy (kcal/mol) |
|---|---|---|
| CC(C)(CC(=O)Cl)OOO | 23 ± 2 | -48 ± 1 |
| CC(C)CC(=O)OOOCl | 28 ± 1 | -11 ± 1 |

C=CCCC(=O)Cl.O=[O+][O-]

| product | barrier (kcal/mol) | reaction energy (kcal/mol) |
|---|---|---|
| O=C(Cl)CCC1COOO1 | 4 ± 1 | -57 ± 1 |
| C=CCC(OOO)C(=O)Cl | 29 ± 2 | -42 ± 1 |

O=C(Cl)Cc1ccncc1.O=COO

| product | barrier (kcal/mol) | reaction energy (kcal/mol) |
|---|---|---|
| O=COOC(O)(Cl)Cc1ccncc1 | 41 ± 1 | -5 ± 1 |
| O=C(Cl)CC1=C[C@H]2N=C[C@@H]1O[C@H]2OO | 48 ± 1 | 27 ± 1 |